Calculated reactions, lowest barriers found (gas phase, electronic energies; reactants and products apart)

Start: COC(/C=C(/C)S)CC=O
→ CO[C@H]1CCO[C@@H]1C(C)=S: ΔE = 1.0 ± 0.7 kcal/mol, barrier 47.2 ± 0.7 kcal/mol
→ C=O.CC(S)/C=C/CC=O: ΔE = 14.6 ± 0.7 kcal/mol, barrier 50.7 ± 0.7 kcal/mol  (loss of formaldehyde)
→ CO[C@H]1CCO[C@H]1C(C)=S: ΔE = -0.5 ± 0.7 kcal/mol, barrier 52.0 ± 0.7 kcal/mol
→ COC(CC=O)CC(C)=S: ΔE = -1.8 ± 0.7 kcal/mol, barrier 63.0 ± 0.7 kcal/mol  ([1,3] hydrogen shift)
→ COC1=C[C@](C)(S)[C@@H](O)C1: ΔE = -11.9 ± 0.7 kcal/mol, barrier 67.0 ± 0.7 kcal/mol
→ CO[C@H]1C=CO[C@H]1[C@H](C)S: ΔE = -0.5 ± 0.7 kcal/mol, barrier 76.6 ± 0.7 kcal/mol
→ C.COC(C=C=S)CC=O: ΔE = 23.4 ± 0.7 kcal/mol, barrier 106.2 ± 0.7 kcal/mol  (loss of methane)

Start: O=CC=C=C(O)N[SiH3]
→ [O-]/C=C/C=C(\O)[NH+]=[SiH2]: ΔE = 12.2 ± 2.1 kcal/mol, barrier 26.1 ± 0.6 kcal/mol  ([1,4] hydrogen shift)
→ O/C(=N\[SiH3])C1=CC1O: ΔE = 17.9 ± 0.6 kcal/mol, barrier 40.0 ± 0.6 kcal/mol
→ O=C/C=C\C(O)=N\[SiH3]: ΔE = -21.2 ± 0.6 kcal/mol, barrier 45.6 ± 0.6 kcal/mol  ([1,3] hydrogen shift)
→ OC1=C=CCO[SiH2]N1: ΔE = -32.0 ± 0.6 kcal/mol, barrier 46.3 ± 0.6 kcal/mol
→ C#CC(=O)N[SiH3].C=O: ΔE = 10.5 ± 0.6 kcal/mol, barrier 65.7 ± 0.6 kcal/mol  (loss of formaldehyde)

Start: C/C(Cl)=C(/C)Br.C=C(N)C1NO1
→ C=C(Br)[C@](C)(Cl)[C@@](C)(N)[C@@H]1NO1: ΔE = -16.1 ± 0.8 kcal/mol, barrier 35.1 ± 0.8 kcal/mol  (addition)
→ C[C@H](Br)[C@](C)(Cl)CC(=N)[C@@H]1NO1: ΔE = -25.6 ± 0.8 kcal/mol, barrier 45.7 ± 0.8 kcal/mol  (addition)